Computed reactions, easiest found (gas phase, no zero-point energy; reactants and products apart; from a machine-learned potential)

COC(F)(CC=O)C(C)=O
- CO[C@]1(F)C=CO[C@]1(C)O: activation energy 177 ± 3 kJ/mol, energy change 2 ± 3 kJ/mol
- C=C1O[C@H](O)C[C@@]1(F)OC: activation energy 191 ± 3 kJ/mol, energy change 13 ± 3 kJ/mol
- CO/C(=C\C=O)C(C)=O.F: activation energy 210 ± 3 kJ/mol, energy change 63 ± 3 kJ/mol
- C=C(O)C(F)(CC=O)OC: activation energy 300 ± 3 kJ/mol, energy change 41 ± 3 kJ/mol
- CC(=O)C(=O)CC=O.CF: activation energy 325 ± 3 kJ/mol, energy change 44 ± 3 kJ/mol

* * *

C=C(O)C(=O)CSC(O)CC
- C=C(O)[C@]1(O)CS[C@@H](CC)O1: activation energy 171 ± 3 kJ/mol, energy change -17 ± 3 kJ/mol
- C=C(O)C(=O)CS.CCC=O: activation energy 193 ± 3 kJ/mol, energy change 53 ± 3 kJ/mol
- CCC(O)SCC(=O)C(C)=O: activation energy 273 ± 3 kJ/mol, energy change -29 ± 3 kJ/mol
- C=C(O)/C(O)=C\SC(O)CC: activation energy 299 ± 3 kJ/mol, energy change 47 ± 3 kJ/mol
- C#CC(=O)CSC(O)CC.O: activation energy 351 ± 3 kJ/mol, energy change 144 ± 3 kJ/mol
- C=C(O)C(=O)CSC=O.CC: activation energy 365 ± 3 kJ/mol, energy change 30 ± 3 kJ/mol

* * *

CSC1=C(F)P1.SC1=CCNC1
- CS[C@]1([C@@H]2CNCC2=S)P[C@@H]1F: activation energy 58 ± 4 kJ/mol, energy change -178 ± 4 kJ/mol
- CS[C@]1([C@H]2CNCC2=S)P[C@@H]1F: activation energy 60 ± 4 kJ/mol, energy change -174 ± 4 kJ/mol
- CS[C@H]1P[C@]1(F)[C@H]1CNCC1=S: activation energy 67 ± 4 kJ/mol, energy change -186 ± 4 kJ/mol
- CS[C@]1([C@]2(S)CCNC2)P=C1F: activation energy 75 ± 4 kJ/mol, energy change -132 ± 4 kJ/mol
- CSC1=PC1F.SC1=CCNC1: activation energy 102 ± 9 kJ/mol, energy change -84 ± 4 kJ/mol